Computed activation energies (gas phase, electronic energies; from a machine-learned potential)

C=C/C=C/SC
1. CSC1C=CC1; barrier 42.3 ± 0.5 kcal/mol
2. C/C=C\[C]SC; barrier 60.2 ± 0.4 kcal/mol
3. C/C=C\C1CS1; barrier 74.8 ± 0.4 kcal/mol
4. C=CC=C.C=S; barrier 76.6 ± 2.0 kcal/mol
5. C=CC(C)C=S; barrier 77.8 ± 2.1 kcal/mol
6. C=CC/C=[S+]/[CH2-]; barrier 87.6 ± 2.0 kcal/mol

* * *

NC1=NCC1(N)S
1. NC1=NCC1([NH3+])[S-]; barrier 30.5 ± 0.5 kcal/mol
2. C=N/C(N)=C(/N)S; barrier 33.0 ± 0.5 kcal/mol
3. N[C@]12CN[C@@]1(N)S2; barrier 42.3 ± 0.6 kcal/mol
4. N/C=N/CC(N)=S; barrier 56.1 ± 0.5 kcal/mol
5. N=C1NCC1(N)S; barrier 61.4 ± 0.5 kcal/mol
6. N[C@]12NC[C@@]1(S)N2; barrier 73.2 ± 0.5 kcal/mol